Calculated reactions (gas phase, electronic energies; products apart; closed-shell steps only; ±0.6 kcal/mol)

COC(=[O:1])[O:2][CH2:3][CH2:4]C#N>>COC([OH:1])=[O:2].N#C[CH:4]=[CH2:3]
broken O2–C3, C4–H5; formed O1–H5
barrier 47 kcal/mol, ΔE = +15 kcal/mol

CO[C:1](OC[CH2:3]C#[N:4])=[O:2]>>CO[C:1]1([OH:2])OC[CH:3]=C=[N:4]1
broken C3–H5; formed C1–N4, O2–H5
barrier 77 kcal/mol, ΔE = +70 kcal/mol

CO[C:1](=O)[O:2][CH2:3][CH2:4]C#[N:5]>>CO[C:1](=O)[N:5]=C=[CH2:4].[O:2]=[CH2:3]
broken C1–O2, C3–C4; formed C1–N5
barrier 80 kcal/mol, ΔE = +53 kcal/mol

COC(=O)OC[CH2:1]C#[N:2]>>COC(=O)OC[CH:1]=C=[NH:2]
broken C1–H3; formed N2–H3
barrier 91 kcal/mol, ΔE = +26 kcal/mol

CO[C:1](OC[CH2:3][C:4]#[N:5])=[O:2]>>CO[C:1]1([N+:5]#[C-:4])OC[CH2:3][O:2]1
broken C3–C4; formed C1–N5, O2–C3
barrier 107 kcal/mol, ΔE = +47 kcal/mol

CO[C:1](OCC(=O)[OH:3])=[O:2]>>CO[C:1]1([OH:2])OCC(=O)[O:3]1
broken O3–H4; formed C1–O3, O2–H4
barrier 42 kcal/mol, ΔE = +13 kcal/mol

C[O:2][C:1](=O)OCC(=O)[OH:3]>>C[OH:2].O=C1CO[C:1](=O)[O:3]1
broken C1–O2, O3–H4; formed C1–O3, O2–H4
barrier 56 kcal/mol, ΔE = +19 kcal/mol

CO[C:2](O[CH2:1]C(O)=[O:4])=[O:3]>>CO[C:2]1([OH:3])O[CH:1]=C(O)[O:4]1
broken C1–H5; formed C2–O4, O3–H5
barrier 59 kcal/mol, ΔE = +42 kcal/mol

CO[C:2](=O)[O:1]CC(=O)[OH:3]>>CO[C:2](=O)[O:3]C(=O)C[OH:1]
broken O1–C2, O3–H4; formed O1–H4, C2–O3
barrier 59 kcal/mol, ΔE = +13 kcal/mol

COC(=O)O[CH2:1]C(O)=[O:2]>>COC(=O)O[CH:1]=C(O)[OH:2]
broken C1–H3; formed O2–H3
barrier 76 kcal/mol, ΔE = +27 kcal/mol

COC(=O)O[CH2:1][C:2](=O)[OH:3]>>COC(=O)O[CH3:1].O=[C:2]=[O:3]
broken C1–C2, O3–H4; formed C1–H4
barrier 81 kcal/mol, ΔE = -6 kcal/mol

C[Si](C)(C)CO[C:1](OCC([CH3:3])=[O:4])=[O:2]>>C[Si](C)(C)CO[C:1]1([OH:2])OCC(=[CH2:3])[O:4]1
broken C3–H5; formed C1–O4, O2–H5
barrier 57 kcal/mol, ΔE = +22 kcal/mol

C[Si](C)(C)COC(=O)OCC([CH3:1])=[O:2]>>C[Si](C)(C)COC(=O)OCC(=[CH2:1])[OH:2]
broken C1–H3; formed O2–H3
barrier 70 kcal/mol, ΔE = +11 kcal/mol

CC(=O)C[O:2][C:1](=O)OC[Si:3](C)(C)[CH3:4]>>CC(=O)C[O:2][Si:3](C)(C)CO[C:1](=O)[CH3:4]
broken C1–O2, Si3–C4; formed C1–C4, O2–Si3
barrier 79 kcal/mol, ΔE = -22 kcal/mol

C[Si](C)(C)C[O:1][C:2](=O)OCC(=O)[CH3:3]>>C[Si](C)(C)C[OH:1].O=C1CO[C:2](=O)[CH2:3]1
broken O1–C2, C3–H4; formed O1–H4, C2–C3
barrier 88 kcal/mol, ΔE = +18 kcal/mol